[4+2] cycloaddition, calculated (gas phase, electronic energies; relative to separate molecules; ±0.7 kcal/mol)

(reaction energy; kcal/mol)
- C1=CCC=C1.C=C=CC=O → C=C1[C@H]2C=C[C@H](C2)[C@H]1C=O: -37
- C1=CCC=C1.C=C=CN → N/C=C1/C[C@H]2C=C[C@@H]1C2: -41
- C1=CCC=C1.C=C=CCF → FC/C=C1\C[C@H]2C=C[C@@H]1C2: -40
- C=C=CC#CC.C=CC=C → C=C1CC=CCC1C#CC: -55
- C=C/C=C/OC.C=C=CC=O → C=C[C@H]1C(=C)C=CO[C@@H]1OC: -42
- C1=CCC=C1.C=C=COC → C=C1[C@H](OC)[C@H]2C=C[C@@H]1C2: -39
- C=C=CCCl.c1ccoc1 → ClC/C=C1\C[C@H]2C=C[C@@H]1O2: -24
- C=C=CC(=C)C.C=CO → C=C1C=C(C)CC(O)C1: -59
- C=C=Cc1cccs1.C=COC → C=C1C=C2SC=C[C@H]2[C@H](OC)C1: -40
- C=C=CB(O)O.c1c[nH]cn1 → C=C1[C@H](B(O)O)[C@H]2C=N[C@@H]1N2: -12
- C=C/C=C/OC.C=C=CCCl → COC1C=CCC/C1=C\CCl: -52
- C=C=CCF.C=CC(=C)C → C=C1CC(C)=CCC1CF: -57
- C=C=CF.c1c[nH]cn1 → C=C1[C@H](F)[C@H]2C=N[C@@H]1N2: -19
- C=C=CCO.C=CC(=C)C → CC1=CCC/C(=C\CO)C1: -55
- C=C=CC(=C)C.C=CC=C → C=C(C)/C=C1/CC=CCC1: -52
- C#CCC=C=C.c1c[nH]cn1 → C#CC/C=C1\C[C@H]2C=N[C@@H]1N2: -17
- C=C/C=C/OC.C=C=CCC#N → C=C=CCC1=NC(OC)C=CC1: -23
- C=C=CSC.c1ccncc1 → CS/C=C1\C[C@H]2C=C[C@@H]1C=N2: -18
- C=C=CF.Oc1ccccc1 → OC1=C[C@H]2C=C[C@@H]1/C(=C\F)C2: -15
- C=C=CCC=C.c1ccncc1 → C=CC/C=C1\C[C@H]2C=C[C@@H]1N=C2: -18
- C=C=CSC.c1ccncc1 → C=C1[C@H]2C=C[C@H](N=C2)[C@@H]1SC: -16
- C=C=Cc1ccccc1.Nc1ccccc1 → C=C1[C@H]2C=C[C@H](C(N)=C2)[C@@H]1c1ccccc1: -9
- C#N.C=C=COc1ccccc1 → C=C=CO[C@@]12C=C[C@@H](C=C1)N=C2: +24